Easiest reactions found, calculated (electronic energies, gas phase; products apart; from a machine-learned potential, ±0.6 kcal/mol)

# CC/C=C(\F)OCCO
→ C=CO.CCCC(=O)F: barrier 40.9 kcal/mol; energy change -13.1 kcal/mol
→ CC[C@H]1OCCO[C@@H]1F: barrier 78.0 kcal/mol; energy change -13.3 kcal/mol
→ C=O.CC/C=C(\F)OC: barrier 111.8 kcal/mol; energy change 21.8 kcal/mol  (loss of formaldehyde)